Loss of acetylene, calculated (gas phase, electronic energies; closed-shell steps only)

barrier in kcal/mol
- C=C=C=C(C)OC=C → C#C.C=C=CC(C)=O: 61.1 ± 0.3
- C=COBOC → C#C.COBO: 87.2 ± 0.4
- C=CC/C=C(/NO)C(C)O → C#C.C=C[C@H](NO)[C@@H](C)O: 77.2 ± 0.7
- C=C[C@H](F)C(=S)[C@H](C)C#N → C#C.CC(C#N)/C(S)=C\F: 62.9 ± 0.7
- C=CC(C)(O)C(Cl)=C=O → C#C.C/C(O)=C(\Cl)C=O: 74.7 ± 0.7
- C=COc1occc1C(=O)F → C#C.O=C(F)c1ccoc1O: 73.7 ± 0.8
- C=CC(C)(O)C(Cl)=C=O → C#C.C/C(O)=C(/Cl)C=O: 70.8 ± 0.6
- C=CN(/C=C(/C)O)CO → C#C.CC(O)/C=N\CO: 86.0 ± 0.7
- C=CO/C(C)=C\O/C=C/C → C#C.C/C=C/O/C=C(/C)O: 82.8 ± 0.4